Computed reactions, easiest found (gas phase, electronic energies; reactants and products apart; closed-shell steps only; ±0.7 kcal/mol)

{"reactant": "COS(=O)(=O)OCP(C)C.F", "reactions_kcal_mol": [{"product": "COS(=O)(O)(F)OCP(C)C", "barrier": 42.2, "reaction_energy": 36.5, "type": "addition"}, {"product": "C.COS(=O)(=O)OCP(C)F", "barrier": 70.2, "reaction_energy": -11.9}, {"product": "COS(=O)(=O)OCP(C)CF.[H][H]", "barrier": 116.2, "reaction_energy": 30.5}]}

* * *

{"reactant": "COS(=O)(=O)OC.OO", "reactions_kcal_mol": [{"product": "COS(=O)(O)(OC)OO", "barrier": 47.1, "reaction_energy": 40.0, "type": "addition"}, {"product": "COO.COS(=O)(=O)O", "barrier": 58.8, "reaction_energy": -2.1}]}

* * *

{"reactant": "COS(=O)(=O)OCBr.OO", "reactions_kcal_mol": [{"product": "COS(=O)(O)(OO)OCBr", "barrier": 49.1, "reaction_energy": 45.6, "type": "addition"}, {"product": "COO.O=S(=O)(O)OCBr", "barrier": 58.6, "reaction_energy": -0.9}]}

* * *

{"reactant": "COS(=O)(=O)OCSC.OO", "reactions_kcal_mol": [{"product": "COS(=O)(O)(OO)OCSC", "barrier": 47.8, "reaction_energy": 39.7, "type": "addition"}]}

* * *

{"reactant": "COS(=O)(=O)OCBr.S", "reactions_kcal_mol": [{"product": "COS(=O)(O)(S)OCBr", "barrier": 53.7, "reaction_energy": 42.8, "type": "addition"}, {"product": "COS(=O)(=O)S.OCBr", "barrier": 65.8, "reaction_energy": 5.4}, {"product": "CO.O=S(=O)(S)OCBr", "barrier": 70.2, "reaction_energy": 10.0}, {"product": "COS(O)(OS)OCBr", "barrier": 84.0, "reaction_energy": 49.3, "type": "addition"}]}

* * *

{"reactant": "BO.COS(=O)(=O)OC", "reactions_kcal_mol": [{"product": "CO[SH](=O)(OC)OBO", "barrier": 32.6, "reaction_energy": 6.6, "type": "addition"}, {"product": "COBO.CO[SH](=O)=O", "barrier": 44.4, "reaction_energy": -28.6}, {"product": "BOS(=O)(O)(OC)OC", "barrier": 53.2, "reaction_energy": 44.9, "type": "addition"}, {"product": "C.COS(=O)(=O)OBO", "barrier": 58.1, "reaction_energy": -51.5}]}